Calculated relative energies of isomers, eV (gas phase, no zero-point energy; best shapes found; ±0.02 eV)

| isomer | energy |
|---|---|
| C=C(C)C/N=C(/CCCl)OC | 0.00 |
| CO[C@@]1(CCCl)C[C@@]2(C)CN21 | 0.87 |
| C=C(C)[CH-]/[NH+]=C(/CCCl)OC | 1.44 |

| isomer | energy |
|---|---|
| N=C(S)C(N)(N)Cl | 0.00 |
| N=C(Cl)C(N)(N)S | 0.18 |
| N=C(Cl)C(N)([NH3+])[S-] | 0.83 |
| N[C@@]1(S)N[C@@]1(N)Cl | 0.97 |